Easiest reactions found, calculated (gas phase, electronic energies; relative to separate molecules)

reaction, reaction energy, barrier (kcal/mol)
C/C=C\SSC.CCC(Cl)=C=O -> CC[C@@]1(Cl)C(=O)[C@@H](C)[C@H]1SSC | -33 ± 1 | 12 ± 1
C/C=C\SSC.CCC(Cl)=C=O -> C=C[C@@H](SSC)[C@@](Cl)(C=O)CC | -26 ± 1 | 48 ± 2